Computed reactions, easiest found (gas phase, no zero-point energy; reactants and products apart; from a machine-learned potential)

{
 "reactant": "C1=CCC=C1.C=C=CC#CC",
 "reactions_kcal_mol": [
  {
   "product": "C=C1[C@H](C#CC)[C@H]2C=C[C@@H]1C2",
   "reaction_energy": -38.5,
   "barrier": 16.0,
   "error": 0.5,
   "type": "[4+2] cycloaddition"
  },
  {
   "product": "CC#C/C=C1/C[C@H]2C=C[C@@H]1C2",
   "reaction_energy": -42.8,
   "barrier": 17.1,
   "error": 0.5,
   "type": "[4+2] cycloaddition"
  },
  {
   "product": "CC#C/C=C1\\C[C@H]2C=C[C@@H]1C2",
   "reaction_energy": -43.2,
   "barrier": 17.7,
   "error": 0.5,
   "type": "[4+2] cycloaddition"
  },
  {
   "product": "C=C=CC1=C(C)[C@H]2C=C[C@@H]1C2",
   "reaction_energy": -35.4,
   "barrier": 22.6,
   "error": 0.5,
   "type": "[4+2] cycloaddition"
  }
 ]
}


{
 "reactant": "C1=CCC=C1.C=C=CC(=O)O",
 "reactions_kcal_mol": [
  {
   "product": "C=C1[C@H](C(=O)O)[C@@H]2C=C[C@H]1C2",
   "reaction_energy": -38.9,
   "barrier": 13.7,
   "error": 0.5,
   "type": "[4+2] cycloaddition"
  },
  {
   "product": "O=C(O)/C=C1\\C[C@H]2C=C[C@@H]1C2",
   "reaction_energy": -43.3,
   "barrier": 19.7,
   "error": 0.5,
   "type": "[4+2] cycloaddition"
  },
  {
   "product": "C=C=C[C@]1(O)O[C@@H]2C=C[C@H]1C2",
   "reaction_energy": 7.7,
   "barrier": 35.9,
   "error": 0.5,
   "type": "[4+2] cycloaddition"
  },
  {
   "product": "C=C=CC(O)(O)C1C=CC=C1",
   "reaction_energy": 2.1,
   "barrier": 37.4,
   "error": 0.5,
   "type": "addition"
  },
  {
   "product": "C=C=C(C(=O)O)C1C=CCC1",
   "reaction_energy": -21.3,
   "barrier": 45.8,
   "error": 0.6,
   "type": "addition"
  }
 ]
}


{
 "reactant": "C1=CCC=C1.C=C=CF",
 "reactions_kcal_mol": [
  {
   "product": "F/C=C1\\C[C@H]2C=C[C@@H]1C2",
   "reaction_energy": -44.8,
   "barrier": 14.2,
   "error": 0.7,
   "type": "[4+2] cycloaddition"
  },
  {
   "product": "C=C1[C@H](F)[C@H]2C=C[C@@H]1C2",
   "reaction_energy": -45.7,
   "barrier": 18.4,
   "error": 0.7,
   "type": "[4+2] cycloaddition"
  },
  {
   "product": "C=CC(F)C1C=CC=C1",
   "reaction_energy": -41.5,
   "barrier": 29.3,
   "error": 0.7,
   "type": "addition"
  },
  {
   "product": "C#C[C@H](F)[C@H]1C=CCC1",
   "reaction_energy": -23.4,
   "barrier": 32.4,
   "error": 0.6,
   "type": "addition"
  },
  {
   "product": "FC#CCC1C=CCC1",
   "reaction_energy": -8.2,
   "barrier": 39.5,
   "error": 0.6,
   "type": "addition"
  }
 ]
}


{
 "reactant": "C=C=C.C=[N+]=[N-]",
 "reactions_kcal_mol": [
  {
   "product": "C=C1CN=NC1",
   "reaction_energy": -46.7,
   "barrier": 15.5,
   "error": 0.4,
   "type": "[3+2] cycloaddition"
  },
  {
   "product": "C=C1CCN=N1",
   "reaction_energy": -51.3,
   "barrier": 16.5,
   "error": 0.4,
   "type": "[3+2] cycloaddition"
  },
  {
   "product": "C=NN1CC1=C",
   "reaction_energy": -6.1,
   "barrier": 33.0,
   "error": 0.4,
   "type": "[2+1] cycloaddition"
  }
 ]
}


{
 "reactant": "C=C=CS.C=[N+]=[N-]",
 "reactions_kcal_mol": [
  {
   "product": "SC=C1CN=NC1",
   "reaction_energy": -49.2,
   "barrier": 13.0,
   "error": 0.5,
   "type": "[3+2] cycloaddition"
  },
  {
   "product": "C=C1CN=NC1S",
   "reaction_energy": -47.2,
   "barrier": 13.7,
   "error": 0.5,
   "type": "[3+2] cycloaddition"
  },
  {
   "product": "C=C1N=NCC1S",
   "reaction_energy": -50.5,
   "barrier": 15.8,
   "error": 0.5,
   "type": "[3+2] cycloaddition"
  },
  {
   "product": "S/C=C1/CCN=N1",
   "reaction_energy": -54.2,
   "barrier": 15.8,
   "error": 0.5,
   "type": "[3+2] cycloaddition"
  },
  {
   "product": "C=N[N-]C(=C)C=[SH+]",
   "reaction_energy": 5.3,
   "barrier": 26.2,
   "error": 2.1,
   "type": "addition"
  },
  {
   "product": "C=NN1C/C1=C/S",
   "reaction_energy": -7.5,
   "barrier": 29.4,
   "error": 0.5,
   "type": "[2+1] cycloaddition"
  },
  {
   "product": "C#[N+][N-]C(S)C=C",
   "reaction_energy": -6.7,
   "barrier": 37.6,
   "error": 0.5,
   "type": "addition"
  }
 ]
}


{
 "reactant": "C=C=C[N+](=O)[O-].C=[N+]=[N-]",
 "reactions_kcal_mol": [
  {
   "product": "C=C1CN=NC1[N+](=O)[O-]",
   "reaction_energy": -46.9,
   "barrier": 7.5,
   "error": 0.6,
   "type": "[3+2] cycloaddition"
  },
  {
   "product": "C=C1CC1[N+](=O)[O-].N#N",
   "reaction_energy": -68.6,
   "barrier": 10.8,
   "error": 0.6
  },
  {
   "product": "C=C1N=NCC1[N+](=O)[O-]",
   "reaction_energy": -53.1,
   "barrier": 11.5,
   "error": 0.7,
   "type": "[3+2] cycloaddition"
  },
  {
   "product": "O=[N+]([O-])/C=C1/CCN=N1",
   "reaction_energy": -46.5,
   "barrier": 15.7,
   "error": 0.6,
   "type": "[3+2] cycloaddition"
  },
  {
   "product": "C=[N+]=NC(=C)C=[N+]([O-])[O-]",
   "reaction_energy": 14.0,
   "barrier": 21.0,
   "error": 0.7,
   "type": "addition"
  },
  {
   "product": "C=C=CN([O-])OC[N+]#N",
   "reaction_energy": 4.5,
   "barrier": 29.2,
   "error": 0.7,
   "type": "addition"
  }
 ]
}